Ring opening: 6 computed examples (electronic energies, gas phase; closed-shell steps only)

(barrier; kcal/mol)
CCC1=NOC1ON>>CC/C(=C\ON)N=O  26.9 ± 0.6
C=CCC1=C(C)OC1>>C=CCC(=C)C(C)=O  28.6 ± 0.3
CN(O)C1=NCC1CNO>>C=N/C(=C\CNO)N(C)O  41.4 ± 0.7
C[C@]12C=C(OC(=O)Cl)[C@H]1N2>>Cc1cc(OC(=O)Cl)c[nH]1  36.5 ± 2.2
CCC1=C(Br)ON1>>CCC(=N)C(=O)Br  16.7 ± 0.5
FC1=NNNC=N1>>N=C/N=C(/F)N=N  20.8 ± 0.5